Calculated reactions, lowest barriers found (electronic energies, gas phase; relative to separate molecules; products apart, ions in contact; closed-shell steps only)

# COO.Cc1ccc(CN=C=S)cc1

| product | barrier (kcal/mol) | reaction energy (kcal/mol) |
|---|---|---|
| COOC(=S)NCc1ccc(C)cc1 | 36.1 ± 1.0 | -18.2 ± 1.0 |

---

# C=[N+](C)[O-].CC(C)(C)CN=C=S

| product | barrier (kcal/mol) | reaction energy (kcal/mol) |
|---|---|---|
| CN1CS/C(=N/CC(C)(C)C)O1 | 11.7 ± 0.8 | -16.6 ± 0.9 |
| CN(CN=C=S)OCC(C)(C)C | 59.4 ± 0.8 | -13.0 ± 0.8 |

---

# O=[O+][O-].S=C=NCOc1ccccc1

| product | barrier (kcal/mol) | reaction energy (kcal/mol) |
|---|---|---|
| c1ccc(OC/N=C2\OOOS2)cc1 | 16.2 ± 1.2 | -25.0 ± 1.1 |
| [O-]OO.[S+]#C/N=C/Oc1ccccc1 | 21.7 ± 2.3 | +8.8 ± 2.2 |
| OOOc1cccc(OCN=C=S)c1 | 36.3 ± 2.2 | -44.7 ± 1.1 |

---

# C/C(C#N)=C(\C)N=O

| product | barrier (kcal/mol) | reaction energy (kcal/mol) |
|---|---|---|
| CC1=NOC1(C)C#N | 36.7 ± 0.6 | -1.1 ± 0.6 |
| C=C(C#N)/C(C)=N/O | 80.8 ± 0.6 | -14.4 ± 0.6 |
| C=C1C(=N)[N+]([O-])=C1C | 88.6 ± 0.6 | +13.5 ± 0.6 |
| C=C(N=O)C(C)=C=N | 97.3 ± 2.1 | +24.4 ± 0.6 |

---

# C#CCN=C=S.C1=CCC=C1

| product | barrier (kcal/mol) | reaction energy (kcal/mol) |
|---|---|---|
| S=C=NCC1=C[C@@H]2C=C[C@H]1C2 | 19.0 ± 0.8 | -37.0 ± 0.8 |
| C#CC/N=C1/S[C@@H]2C=C[C@H]1C2 | 24.4 ± 0.8 | -12.7 ± 0.8 |
| S=C=NC/C=C/C1C=CC=C1 | 33.1 ± 0.8 | -39.8 ± 0.8 |

---

# C=CC(C)(C)C(C)(C)CN

| product | barrier (kcal/mol) | reaction energy (kcal/mol) |
|---|---|---|
| C=C(C)CN.CC=C(C)C | 59.2 ± 0.7 | +15.5 ± 0.7 |
| C=C(C)CN.C=CC(C)C | 94.0 ± 0.7 | +18.6 ± 0.7 |